Calculated relative energies of isomers, kcal/mol (gas phase, electronic energies; best shapes found; ±0.5 kcal/mol)

isomer,energy
CN1C=C(O)CC1,0.0
CCN(C)C=C=O,15.0
C=[N+](/C=C/[O-])CC,23.1

isomer,energy
C=C/N=C/C(C)=C/C,0.0
C=CN/C=C(/C)C=C,4.9
C=CN1C=C(C)C1C,20.2